Isomers, calculated energies in kcal/mol (electronic energies, gas phase; best shapes found; ±0.6 kcal/mol)

| isomer | energy |
|---|---|
| C/C=C1\CCC(SC)O1 | 0.0 |
| C/C=C(\CCC=S)OC | 20.4 |
| CC#CCCC(O)SC | 23.5 |
| CC=C=CCC(O)SC | 24.8 |